Easiest reactions found, calculated (gas phase, electronic energies; reactants and products apart; closed-shell steps only)

**C/C=C1\OC=COC1=O**

| product | reaction energy (kcal/mol) | barrier (kcal/mol) |
|---|---|---|
| C/C=C1\OC[C]OC1=O | 54 ± 1 | 67 ± 1 |
| C[C@@H]1C(=C=O)O[C@H]1C=O | 41 ± 1 | 81 ± 1 |
| C=CC1=C(O)OC=CO1 | 25 ± 1 | 84 ± 1 |
| CC=C=C=O.O=CC=O | 49 ± 1 | 84 ± 1 |


**CCNCNCPO**

| product | reaction energy (kcal/mol) | barrier (kcal/mol) |
|---|---|---|
| CCNC[NH2+]C[P-]O | 41 ± 1 | 49 ± 1 |
| C=NCPO.CCN | 16 ± 1 | 58 ± 1 |
| C=NCC.NCPO | 18 ± 1 | 60 ± 1 |
| CCNCNC.O=P | 29 ± 1 | 67 ± 2 |
| C.C=NCNCPO | 21 ± 1 | 89 ± 2 |


**CC(S)C=S.SC1=C(Cl)SC1**

| product | reaction energy (kcal/mol) | barrier (kcal/mol) |
|---|---|---|
| C[C@@H](S)[C@H](S)[C@@]1(Cl)SCC1=S | -24 ± 1 | 20 ± 1 |
| CC(S)C1S[SH+][C-]2CSC21Cl | 8 ± 2 | 26 ± 1 |
| C[C@@H](S)[C@H](S)[C@@]1(Cl)SC=C1S | -22 ± 1 | 26 ± 1 |
| C[C@@H](S)CS[C@@]1(Cl)SC=C1S | -19 ± 1 | 30 ± 1 |


**C=CCCNC(C)OC**

| product | reaction energy (kcal/mol) | barrier (kcal/mol) |
|---|---|---|
| C=CCC/N=C\C.CO | 17 ± 1 | 54 ± 1 |
| CO[C@@H](C)N1CC[C@H]1C | 3 ± 1 | 94 ± 1 |


**NC/C(Br)=N\C=O**

| product | reaction energy (kcal/mol) | barrier (kcal/mol) |
|---|---|---|
| O/C=N\C1(Br)CN1 | 15 ± 1 | 28 ± 1 |
| N/C=C(Br)\N=C/O | 0 ± 1 | 35 ± 1 |
| N=CC(Br)/N=C\O | 3 ± 1 | 40 ± 1 |
| N[C@@H]1[C@H](Br)N1C=O | 13 ± 1 | 43 ± 1 |
| O=C1N=C(Br)CN1.[H][H] | 4 ± 1 | 74 ± 1 |


**C[C@@H](C(=O)[Si@](C)(N)O)[SiH](C)C**

| product | reaction energy (kcal/mol) | barrier (kcal/mol) |
|---|---|---|
| C[C@H]([SiH](C)C)[Si@](C)(N)O.[C-]#[O+] | 0 ± 1 | 57 ± 1 |
| C.CC(C(=O)[Si](N)=O)[SiH](C)C | 34 ± 1 | 68 ± 1 |
| CC[SiH](C)C.C[Si](=N)O.[C-]#[O+] | 51 ± 1 | 78 ± 1 |
| C.CC(C(=O)[Si](=N)O)[SiH](C)C | 51 ± 1 | 80 ± 1 |


**N/N=C/Cl.OC1=NC(O)C1**

| product | reaction energy (kcal/mol) | barrier (kcal/mol) |
|---|---|---|
| N=N[C@@H](Cl)N1[C@@H](O)C[C@@H]1O | -6 ± 1 | 33 ± 1 |


**CC[C@@H]1C(F)=C[C@@H](C)[C@@]1(N)Cl**

| product | reaction energy (kcal/mol) | barrier (kcal/mol) |
|---|---|---|
| CC[C@H]1C(=N)[C@H](C)C=C1F.Cl | 14 ± 1 | 21 ± 1 |
| CCC1C(F)=CC(C)=C1Cl.N | 15 ± 1 | 76 ± 1 |
| C.CCC1=C(F)C=CC1(N)Cl | 20 ± 1 | 84 ± 1 |
| CC/C=C(/F)C(CC)C(=N)Cl | 10 ± 1 | 98 ± 1 |